Computed reactions, easiest found (gas phase, electronic energies; relative to separate molecules; ±0.7 kcal/mol)

reaction, barrier, reaction energy (kcal/mol)
C/C=C(\N)CC.Cl/C(Br)=C1\OP1>>CCC(=N)[C@@H](C)[C@]1([C@H](Cl)Br)OP1,21,-38
C=C(F)C12[CH-][S+]1O2.S=C/C=C\C=S>>F[C-]1CC(/C=C\C=S)SC2[S+]3OC123,12,-26
C=C(F)C12[CH-][S+]1O2.S=C/C=C\C=S>>C=C(F)[C@@]12OS[C@@H]1SC=C[C@@H]2C=S,14,-34
C=C(F)C12[CH-][S+]1O2.S=C/C=C\C=S>>F[C@@]1(C23[CH-][S+]2O3)C[C@@H](C=S)C=CS1,19,-35
C=CC(=C)C(C)=S>>C=CC1=C(C)SC1,28,-2
C=CC(=C)C(C)=S>>CC(=S)C1=CCC1,39,4
C=C(C)C1=C(C)CC1>>C=C(C)C(=C)C(=C)C,38,-3
C=C(C)C1=C(C)CC1>>C=C1CCC1=C(C)C,42,2